Isomers by computed energy, kJ/mol (gas phase, electronic energies; best shapes found; from a machine-learned potential)

isomer,energy
C=CCN(COCN)[SiH2]N,0
NCOCN([SiH2]N)C1CC1,17 ± 3
NCOC/N=C/CC[SiH2]N,48 ± 3
NCOC[NH+]([SiH2]N)C1[CH-]C1,305 ± 3

isomer,energy
OCC1C=CC=CC1,0
C#CC(CO)CC=C,148 ± 1
C=CCC=C=CCO,149 ± 1
C[C@@H]1C[C@@H]1C#CCO,164 ± 1

isomer,energy
C=C/C(O)=C/C=N,0
N=CC1CCC1=O,33 ± 2
C=C/C(O)=C\C=N,42 ± 2
N=CCCC=C=O,49 ± 2
N/C=C/CC=C=O,52 ± 2
N=CC1CC=C1O,88 ± 2

isomer,energy
CC(=O)OCCC(C)F,0
CC(=O)CC(F)CCO,61 ± 3
C/C(O)=C/C(F)CCO,96 ± 3
C=C(O)CC(F)CCO,108 ± 3

isomer,energy
C/N=C1\OC(Br)C=C1OC,0
C/N=C1\OC(Br)=CC1OC,48 ± 3
CN=C=C(CC(=O)Br)OC,79 ± 3
C=[O+][C-](/C=N/C)CC(=O)Br,178 ± 3
C=[O+][C-](/C=N\C)CC(=O)Br,216 ± 3

isomer,energy
CC(=O)C(C)F,0
CC(F)CC=O,20 ± 2
C/C(F)=C\CO,68 ± 2
C[C@@H]1CO[C@H]1F,80 ± 2
C/C=C\OCF,84 ± 2
C[C@@]1(F)C[C@H]1O,104 ± 2
C[C@@H]1OC[C@@H]1F,109 ± 2
OC[C@H]1C[C@H]1F,117 ± 2
C[C@@H](F)[C@H]1CO1,117 ± 2